Computed activation energies (gas phase, no zero-point energy; ±0.5 kcal/mol)

# C=C(/C=C/N)CO

| product | barrier (kcal/mol) |
|---|---|
| NC1C=C(CO)C1 | 38.3 |
| C/C(=C\[C]N)CO | 56.9 |
| CC(C=O)/C=C/N | 57.7 |
| C=C1COC(N)C1 | 61.1 |
| C=C(/[C-]=C/[NH3+])CO | 73.5 |
| C/C(=C\C=N)CO | 82.6 |
| C=C/C=C/N.C=O | 90.6 |

---

# CC1CC(Cl)=CC(=O)N1

| product | barrier (kcal/mol) |
|---|---|
| CC1CC(Cl)=CC(O)=N1 | 46.2 |
| CC1C=C(Cl)C=C([O-])[NH2+]1 | 62.9 |
| CC1=[NH+]C([O-])=CC(Cl)C1 | 67.9 |
| C=CC/C(Cl)=C\C(=N)O | 73.2 |
| C=CC/C(Cl)=C\C(N)=O | 87.2 |
| CC(=N)C/C(Cl)=C\C=O | 89.5 |
| C=C(Cl)CC(=O)/N=C/C | 90.6 |
| CC1C=C=CC(=O)N1.Cl | 91.2 |
| C/C=N/C(=O)/C=C(\C)Cl | 111.8 |

---

# CCOCC(N)O

| product | barrier (kcal/mol) |
|---|---|
| CCOCC=O.N | 41.8 |
| CCOCC=N.O | 58.5 |
| CCO/C=C/N.O | 63.9 |
| C=C.NC(O)CO | 70.0 |
| CCO/C=C\O.N | 73.0 |